Calculated barriers (gas phase, electronic energies; closed-shell steps only; from a machine-learned potential)

Reactant: CCCOC1=CC1
Product: C=CC.O=C1CC1
Barrier: 46.8 ± 0.3 kcal/mol

Reactant: C/N=C/[C@@]1(N)C[C@]1(N)S
Product: C/N=C/[C@@]1(N)C[C@]1([NH3+])[S-]
Barrier: 35.8 ± 0.6 kcal/mol

Reactant: C/N=C/[C@@]1(N)C[C@]1(N)S
Product: C/N=C/C1(N)CC1=N.S
Barrier: 55.0 ± 0.7 kcal/mol

Reactant: CC(CCN)/C([SiH3])=C(/O)P
Product: C[C@@H]1CCN[C@@](O)(P)[C@H]1[SiH3]
Barrier: 55.6 ± 0.7 kcal/mol

Reactant: CC(CCN)/C([SiH3])=C(/O)P
Product: CC(CCN)C([SiH3])=C=P.O
Barrier: 60.0 ± 0.7 kcal/mol

Reactant: CC(CCN)/C([SiH3])=C(/O)P
Product: C[C@@H](CCN)[C@@H]([SiH3])C(O)=P
Barrier: 62.5 ± 0.7 kcal/mol

Reactant: CC(CCN)/C([SiH3])=C(/O)P
Product: C=CC(C)/C([SiH3])=C(/O)P.N
Barrier: 74.7 ± 0.7 kcal/mol

Reactant: CC(CCN)/C([SiH3])=C(/O)P
Product: C/C=C(/[SiH3])C(O)=P.CCN
Barrier: 82.8 ± 0.7 kcal/mol

Reactant: CC1=C2CN(C=N2)C1
Product: C=C(C)C1=NC=NC1
Barrier: 9.3 ± 0.6 kcal/mol

Reactant: CC1=C2CN(C=N2)C1
Product: C=C1N2C=NCC12C
Barrier: 23.5 ± 2.1 kcal/mol

Reactant: CC1=C2CN(C=N2)C1
Product: CC1=CN(CC#N)C1
Barrier: 40.6 ± 0.6 kcal/mol

Reactant: CC1=C2CN(C=N2)C1
Product: CC1=CN2CN=C1C2
Barrier: 50.7 ± 0.6 kcal/mol

Reactant: CC1=C2CN(C=N2)C1
Product: C=C1CN2CN=C1C2
Barrier: 55.3 ± 0.6 kcal/mol